Computed reactions and barriers (gas phase, no zero-point energy; products apart)

C=C/[C:1](F)=C(/F)[O:2][CH3:3]>>C=C[C:1](F)(C(F)=[O:2])[CH3:3]
broken O2-C3; formed C1-C3
activation energy 44.5 ± 2.1 kcal/mol; ΔE -34.8 ± 0.6 kcal/mol

CO/[C:2](F)=C(/F)C=[CH2:1]>>CO[C:2]1(F)C(F)=C[CH2:1]1
formed C1-C2
activation energy 44.7 ± 0.6 kcal/mol; ΔE 1.9 ± 0.6 kcal/mol

F/C(C=[CH2:1])=C(\F)[O:2][CH3:3]>>FC(/C(F)=C\[CH2:1][CH3:3])=[O:2]
broken O2-C3; formed C1-C3
activation energy 45.4 ± 2.1 kcal/mol; ΔE -33.7 ± 0.6 kcal/mol

F/C(C=[CH2:1])=C(\F)O[CH3:2]>>F/C(=C/[CH3:1])[C-](F)[O+]=[CH2:2]
broken C2-H3; formed C1-H3
activation energy 51.1 ± 0.6 kcal/mol; ΔE 44.3 ± 0.6 kcal/mol

C=[CH:1]/[C:2](=C(/F)OC)[F:3]>>C=[C:1]=[C:2]=C(F)OC.[FH:3]
broken C1-H4, C2-F3; formed F3-H4
activation energy 89.9 ± 0.6 kcal/mol; ΔE 34.5 ± 0.6 kcal/mol

CO[C@@H:1](C)[N:2]1[C@](C)(F)[O:3]1>>CO/[C:1](C)=[N:2]/C(C)(F)[OH:3]
broken C1-H4, N2-O3; formed O3-H4
activation energy 46.0 ± 2.1 kcal/mol; ΔE -57.2 ± 0.6 kcal/mol

CO[C@@H](C)N1[O:1][C@:2]1(F)[CH3:3]>>COC(C)N([OH:1])[C:2](F)=[CH2:3]
broken O1-C2, C3-H4; formed O1-H4
activation energy 76.6 ± 0.6 kcal/mol; ΔE 5.2 ± 0.6 kcal/mol

C[S:1][C:2](N)(C/N=C/Cl)[OH:3]>>C[SH:1].N[C:2](C/N=C/Cl)=[O:3]
broken S1-C2, O3-H4; formed S1-H4
activation energy 28.4 ± 0.6 kcal/mol; ΔE -2.0 ± 0.6 kcal/mol

C[S:1][C:2](O)(C/N=C/Cl)[NH2:3]>>C[SH:1].O[C:2](C/N=C/Cl)=[NH:3]
broken S1-C2, N3-H4; formed S1-H4
activation energy 45.5 ± 0.6 kcal/mol; ΔE 10.6 ± 0.6 kcal/mol

CS[C:1](C/N=C/Cl)([NH2:2])[OH:3]>>CS[C:1](C/N=C/Cl)=[NH:2].[OH2:3]
broken C1-O3, N2-H4; formed O3-H4
activation energy 53.8 ± 0.6 kcal/mol; ΔE 10.5 ± 0.6 kcal/mol

C[SiH2]/C(C)=C(\C)[C:1]1(C)O[S:2]1>>C[SiH2]/C(C)=C(C)/[C:1](C)=[O+]\[S-:2]
broken C1-S2
activation energy 28.0 ± 0.7 kcal/mol; ΔE 14.5 ± 0.7 kcal/mol

C[SiH2]/C(C)=C(\C)[C:1]1(C)O[S:2]1>>C[SiH2]/C(C)=C(C)/[C:1](C)=[O+]/[S-:2]
broken C1-S2
activation energy 30.2 ± 0.7 kcal/mol; ΔE 11.6 ± 0.7 kcal/mol

C[SiH2]/C(C)=C(\C)[C:1]1([CH3:2])S[O:3]1>>C[SiH2]/C(C)=C(\C)[C:1](S[OH:3])=[CH2:2]
broken C1-O3, C2-H4; formed O3-H4
activation energy 62.6 ± 0.7 kcal/mol; ΔE -8.6 ± 0.7 kcal/mol